Partners for C=CC(C)=O: lowest calculated barriers found (electronic energies, gas phase; relative to separate molecules; from a machine-learned potential)

methylborane: CBCCC(C)=O, barrier -0.05 ± 0.02 eV, ΔE -1.41 ± 0.02 eV
methylenetrimethylphosphorane: CC1=CCCP(C)(C)(C)O1, barrier 0.10 ± 0.03 eV, ΔE -1.54 ± 0.03 eV
ozone: CC(=O)C1COOO1, barrier 0.10 ± 0.02 eV, ΔE -2.33 ± 0.01 eV
hydroxyborane: C/C=C(/C)OBO, barrier 0.41 ± 0.02 eV, ΔE -2.27 ± 0.02 eV
dimethylamine: C/C(O)=C/CN(C)C, barrier 0.43 ± 0.02 eV, ΔE -0.70 ± 0.02 eV
formonitrile oxide: CC(=O)C1CC=NO1, barrier 0.45 ± 0.02 eV, ΔE -1.95 ± 0.02 eV
nitric acid: C/C(O)=C/CO[N+](=O)[O-], barrier 0.47 ± 0.03 eV, ΔE -0.37 ± 0.03 eV
hydrogen chloride: C/C(O)=C/CCl, barrier 0.48 ± 0.02 eV, ΔE -0.37 ± 0.02 eV
cyclopentadiene: CC(=O)[C@@H]1C[C@@H]2C=C[C@H]1C2, barrier 0.52 ± 0.02 eV, ΔE -1.19 ± 0.02 eV
hydrazine: C/C(O)=C/CNN, barrier 0.70 ± 0.02 eV, ΔE -0.62 ± 0.02 eV
hydrazoic acid: CC(=O)C1CN=NN1, barrier 0.83 ± 0.02 eV, ΔE -1.01 ± 0.03 eV
pyrrole: CC(=O)[C@@H]1C[C@@H]2C=C[C@H]1N2, barrier 0.91 ± 0.03 eV, ΔE -0.17 ± 0.03 eV
hydrogen fluoride: C/C(O)=C/CF, barrier 0.98 ± 0.02 eV, ΔE -0.11 ± 0.02 eV
phosphine: CC1=CC[PH3]O1, barrier 1.01 ± 0.02 eV, ΔE -0.12 ± 0.02 eV
1-methoxybutadiene: C=C[C@@]1(C)CC=C[C@H](OC)O1, barrier 1.06 ± 0.02 eV, ΔE -0.92 ± 0.02 eV
methyl azide: C/N=N/N1CC1C(C)=O, barrier 1.42 ± 0.03 eV, ΔE +0.21 ± 0.03 eV